Loss of ethane, calculated reaction energy (electronic energies, gas phase; products apart; closed-shell steps only; ±2 kJ/mol)

reaction energy in kJ/mol
C=C1CNC1(S)CC | C=C1CNC1=S.CC | +16
CCCN=C(C)C | C=NC(=C)C.CC | +107
CCSCC(C)(C#N)CN | CC.C[C@]1(C#N)CS[C@@H]1N | +66
CCC1CSC(=C=C=C=O)N1 | CC.O=C=C=C=C1N=CCS1 | +58
CCC([SiH3])NN | CC.N/N=C\[SiH3] | +42
CC#CC(N)(F)CC | CC.CC#CC(=N)F | +79